Calculated reaction energies (gas phase, no zero-point energy; relative to separate molecules; from a machine-learned potential, ±0.8 kcal/mol)

NC1C/C1=C\Cl.O=C1[C@H]2C(=S)[C@@H]12

| product | reaction energy (kcal/mol) | kind |
|---|---|---|
| N[C@H]1C=C1[C@H](Cl)[C@@]1(S)[C@H]2C(=O)[C@H]21 | -11.8 | addition |
| NC1=C([C@H](Cl)S[C@H]2[C@@H]3C(=O)[C@H]23)C1 | -9.5 | addition |
| NC1=C([C@H](Cl)[C@]2(O)[C@H]3C(=S)[C@H]32)C1 | -10.8 | addition |
| NC1=C([C@H](Cl)O[C@@H]2[C@@H]3C(=S)[C@H]23)C1 | 1.8 | addition |